Computed activation energies (gas phase, no zero-point energy; relative to separate molecules; closed-shell steps only; from a machine-learned potential)

product, barrier (kcal/mol)

C/N=C(/OC)C(C)CS
CN[C@]1(OC)SC[C@H]1C	36 ± 1
C=C(C)/C(=N\C)OC.S	75 ± 1  (loss of hydrogen sulfide)
CN=C=C(C)CS.CO	84 ± 1  (loss of methanol)
NC(CO)CO
[NH3+]C([CH-]O)CO	73 ± 1  ([1,3] hydrogen shift)
C=C(N)CO.O	77 ± 1  (loss of water)
CO.N=CCO	83 ± 2  (loss of methanol)
NC(C=O)CO.[H][H]	94 ± 1  (loss of hydrogen)
CC[C@H]1ONCN[C@@H]1F
CCC1C=NCNO1.F	41 ± 1  (loss of hydrogen fluoride)
CCC1=CNCNO1.F	47 ± 1  (loss of hydrogen fluoride)
CCC1C(F)NC[NH+]1[O-]	60 ± 2  ([1,2] shift of a group)
CC[C@@H](O)[C@@H](F)NC=N	60 ± 2
C=N[C@H](F)[C@@H](CC)ON	62 ± 1
CC[C@H]1O[C@H](N)N[C@@H]1F	81 ± 1
CC(Cl)CC1=CCC1
C=CC(=C)CC(C)Cl	36 ± 1  (ring opening)
C/C=C/C1=CCC1.Cl	53 ± 1  (loss of hydrogen chloride)
C=CCC1=CCC1.Cl	56 ± 1  (loss of hydrogen chloride)
C=C1CCC1.C=CCl	64 ± 1
C#CCC(C)Cl.C=C	80 ± 2  (retro-[2+2] cycloaddition)
CP(C)CCBr.[CH2-][S+](C)C
CP(C)CCC[S+](C)C.[Br-]	20 ± 1  (substitution at carbon)
CC[C@]1(C)O[C@@H](F)S1
CCC(C)=S.O=CF	38 ± 1  (retro-[2+2] cycloaddition)
CCC(C)=O.FC=S	39 ± 1  (retro-[2+2] cycloaddition)
O=C(/N=C\Cl)O/C(=C/O)CCl
C=C(C=O)OC(=O)/N=C\Cl.Cl	25 ± 1  (loss of hydrogen chloride)
O=C(O)/N=C\Cl.OC=C=CCl	59 ± 1
O=C(O)/N=C\Cl.OC#CCCl	66 ± 1
C=C1[C@H](F)CC=N[C@H]1CBr
C=C1C=CC=NC1CBr.F	55 ± 1  (loss of hydrogen fluoride)
C=C1[C-](CBr)[NH+]=CCC1F	61 ± 1  ([1,2] hydrogen shift)
C=CN1C/C(=C/F)C1CBr	76 ± 1  ([3,3] sigmatropic shift)
C=C1[C@H](F)C[C]N[C@H]1CBr	81 ± 1  ([1,2] hydrogen shift)
C=C=N/C(C)=N\C#C/C=N\C
C=C1N=C(C)N=C=C1/C=N\C	14 ± 1  (ring closure (ring of 6))
C=C=NC#C/C=N\C.CC#N	55 ± 1
C/C(CC(O)(O)P)=N\N
C=C(C)NN.O=C(O)P	34 ± 1
C/C(CC(=O)P)=N\N.O	42 ± 1  (loss of water)
C/C(CC(=O)O)=N\N.P	51 ± 1
C/C(CC(O)=P)=N\N.O	53 ± 1  (loss of water)
CC(/C=C(\O)P)=N\N.O	59 ± 1  (loss of water)
C/C(=C/C(O)(O)P)NN	71 ± 1  ([1,3] hydrogen shift)
CC(C)=NN.O=C(O)P	81 ± 1
CC1=NC1(C)C
CC#[N+][C-](C)C	51 ± 1  (ring opening)
C=C(C)C(C)=N	53 ± 2
CC1(C)CC1=N	80 ± 2
O=C=C1SNCN=C1O
O=C=C1SNCNC1=O	34 ± 1  ([1,3] hydrogen shift)
O=C1NCN=C(O)C1=S	58 ± 1  ([1,3] shift of a group)
O=C=CSNCN=C=O	63 ± 1
N=C/N=C(/O)C(=S)C=O	65 ± 1
O=C=C/C(O)=N\CN=S	73 ± 1